Calculated reactions, lowest barriers found (gas phase, no zero-point energy; products apart; machine-learned potential)

Start: CC(=O)CC(Br)Br

| product | reaction energy (kJ/mol) | barrier (kJ/mol) |
|---|---|---|
| C=CBr.CC(=O)Br | 76 ± 2 | 225 ± 2 |
| Br.CC(=O)/C=C/Br | 74 ± 2 | 230 ± 2 |
| C[C@]1(Br)C[C@H](Br)O1 | 63 ± 2 | 267 ± 2 |
| C/C(O)=C/C(Br)Br | 39 ± 2 | 284 ± 2 |
| CC(=O)C(Br)CBr | -12 ± 2 | 308 ± 2 |
| CC1(O)CC1(Br)Br | 101 ± 2 | 330 ± 9 |